Computed reactions, easiest found (electronic energies, gas phase; products apart; closed-shell steps only; from a machine-learned potential, ±0.7 kcal/mol)

reactant: CN([SiH3])CC#CC(C)(O)Cl
product: CC(=O)C#CCN(C)[SiH3].Cl
barrier: 32.3 kcal/mol
reaction energy: 6.1 kcal/mol

reactant: CN([SiH3])CC#CC(C)(O)Cl
product: C=C(O)C#CCN(C)[SiH3].Cl
barrier: 40.2 kcal/mol
reaction energy: 16.6 kcal/mol

reactant: CN([SiH3])CC#CC(C)(O)Cl
product: C=C=CC(C)(O)Cl.CN=[SiH2]
barrier: 55.3 kcal/mol
reaction energy: 33.7 kcal/mol

reactant: CN([SiH3])CC#CC(C)(O)Cl
product: C#CCN(C)[SiH3].CC(=O)Cl
barrier: 80.1 kcal/mol
reaction energy: 6.4 kcal/mol


reactant: NC1=CCC(F)O1
product: F.Nc1ccco1
barrier: 54.1 kcal/mol
reaction energy: 6.1 kcal/mol

reactant: NC1=CCC(F)O1
product: N/C(F)=C/CC=O
barrier: 68.7 kcal/mol
reaction energy: 10.2 kcal/mol

reactant: NC1=CCC(F)O1
product: N=C=CCC(O)F
barrier: 69.4 kcal/mol
reaction energy: 17.8 kcal/mol


reactant: [BH3-]/[O+]=C(\Cl)CCc1ccccc1
product: C=Cc1ccccc1.[BH3-]/[O+]=C/Cl
barrier: 61.9 kcal/mol
reaction energy: 31.4 kcal/mol